Calculated barriers for different R in [R]C=COCC=C (loss of propene) (electronic energies, gas phase; products apart; closed-shell steps only; lowest routes found)

R = cyclobutyl: C=CCO/C=C/C1CCC1 → C=CC.O=C=CC1CCC1

| R | barrier (kJ/mol) | reaction energy (kJ/mol) |
|---|---|---|
| nitro | 185 ± 3 | 42 ± 3 |
| carboxy | 185 ± 2 | 19 ± 2 |
| cyano | 193 ± 2 | 35 ± 2 |
| dihydroxyboryl | 194 ± 3 | -8 ± 3 |
| mercapto | 197 ± 2 | 16 ± 2 |
| trifluoromethoxy | 202 ± 3 | 66 ± 3 |
| trifluoromethyl | 202 ± 3 | 30 ± 3 |
| ethynyl | 202 ± 1 | 29 ± 1 |
| methylthio | 203 ± 2 | 18 ± 2 |
| hydroxymethyl | 208 ± 1 | 18 ± 1 |
| cyclopropyl | 213 ± 2 | 19 ± 2 |
| cyclobutyl | 214 ± 2 | 19 ± 2 |
| H | 214 ± 1 | 13 ± 1 |
| hydroxy | 216 ± 1 | 63 ± 1 |
| methyl | 217 ± 1 | 22 ± 1 |
| tert-butyl | 220 ± 2 | 16 ± 2 |
| isopropyl | 227 ± 2 | 19 ± 2 |
| dimethylamino | 231 ± 3 | 43 ± 3 |